Computed reactions, easiest found (gas phase, electronic energies; products apart; closed-shell steps only; machine-learned potential)

From C=C(N)C/N=C(\C)N
1. C=C(N)N1CC1(C)N; barrier 46.5 ± 0.6 kcal/mol, ΔE = 20.7 ± 0.6 kcal/mol
2. C=C(N)CNC(C)=N; barrier 46.9 ± 0.6 kcal/mol, ΔE = -3.0 ± 0.6 kcal/mol
3. C[C@@]1(N)C[C@@H](N)C=N1; barrier 69.1 ± 2.1 kcal/mol, ΔE = -4.7 ± 0.6 kcal/mol
4. CC1(N)C=C(N)CN1; barrier 70.3 ± 0.6 kcal/mol, ΔE = -1.9 ± 0.6 kcal/mol
5. C=C=N.C=NC(C)N; barrier 79.0 ± 0.6 kcal/mol, ΔE = 42.7 ± 0.6 kcal/mol
From N#CCCC(=O)O/N=C/F
1. N#CCCC(=O)O.N#CF; barrier 52.4 ± 0.8 kcal/mol, ΔE = -16.6 ± 0.7 kcal/mol
From FCCC1CO1
1. O=CCCCF; barrier 60.2 ± 2.0 kcal/mol, ΔE = -22.7 ± 0.4 kcal/mol
2. CC(=O)CCF; barrier 61.0 ± 2.1 kcal/mol, ΔE = -28.2 ± 0.4 kcal/mol
3. OC/C=C/CF; barrier 61.6 ± 0.4 kcal/mol, ΔE = -8.8 ± 0.4 kcal/mol
4. OC/C=C\CF; barrier 63.1 ± 0.4 kcal/mol, ΔE = -7.0 ± 0.4 kcal/mol
5. C=CC1CO1.F; barrier 63.2 ± 0.5 kcal/mol, ΔE = 12.9 ± 0.4 kcal/mol
From FCC12CP1N2
1. C=PC(=N)CF; barrier 40.5 ± 0.4 kcal/mol, ΔE = -5.1 ± 0.4 kcal/mol
2. C=C1CP(F)N1; barrier 41.6 ± 0.4 kcal/mol, ΔE = -48.1 ± 0.4 kcal/mol
3. C=C(CF)P=N; barrier 46.3 ± 2.0 kcal/mol, ΔE = -14.9 ± 0.4 kcal/mol
4. FCC12[CH-]P1[NH2+]2; barrier 62.0 ± 0.5 kcal/mol, ΔE = 52.5 ± 0.5 kcal/mol
From C=C(C#CNNCF)OC
1. C=C(C=C=N)OC.N=CF; barrier 43.0 ± 0.7 kcal/mol, ΔE = -26.8 ± 0.7 kcal/mol
2. C=NNC#CC(=C)OC.F; barrier 52.4 ± 0.7 kcal/mol, ΔE = 6.9 ± 0.7 kcal/mol
3. COC(C)=C=C=NNCF; barrier 58.0 ± 0.7 kcal/mol, ΔE = -6.9 ± 0.7 kcal/mol
4. C=C(/C=[C-]/[NH+]=N\CF)OC; barrier 64.6 ± 0.7 kcal/mol, ΔE = 13.2 ± 0.7 kcal/mol
From C[C@@]12CC[C@]1(Cl)C(=O)NC2
1. C[C@@]12CC[C@]1(Cl)C(O)=NC2; barrier 51.9 ± 0.7 kcal/mol, ΔE = 11.2 ± 0.7 kcal/mol
2. C=C(C)CNC(=O)C(=C)Cl; barrier 74.9 ± 2.1 kcal/mol, ΔE = 16.1 ± 0.7 kcal/mol
3. C=C1CCC(Cl)=C(O)NC1; barrier 76.3 ± 0.7 kcal/mol, ΔE = 22.9 ± 0.7 kcal/mol
4. C[C@@]1(CN=C=O)CC[C@H]1Cl; barrier 101.6 ± 0.7 kcal/mol, ΔE = 11.6 ± 0.7 kcal/mol
5. C=NC(=O)[C@@]1(Cl)CC[C@@H]1C; barrier 115.0 ± 0.8 kcal/mol, ΔE = 29.4 ± 0.7 kcal/mol
From CC(F)CCO
1. C=CCCO.F; barrier 55.6 ± 0.4 kcal/mol, ΔE = 17.0 ± 0.4 kcal/mol
2. C/C=C/CO.F; barrier 60.2 ± 0.4 kcal/mol, ΔE = 16.0 ± 0.4 kcal/mol
3. C/C=C\CO.F; barrier 61.8 ± 0.4 kcal/mol, ΔE = 17.7 ± 0.4 kcal/mol
4. C=CC(C)F.O; barrier 70.5 ± 0.4 kcal/mol, ΔE = 14.1 ± 0.4 kcal/mol
5. CC(F)CC=O.[H][H]; barrier 93.9 ± 0.5 kcal/mol, ΔE = 25.5 ± 0.4 kcal/mol
6. C=O.CC(C)F; barrier 95.4 ± 0.5 kcal/mol, ΔE = 18.7 ± 0.4 kcal/mol
7. FC1CCOC1.[H][H]; barrier 118.6 ± 0.4 kcal/mol, ΔE = 30.4 ± 0.4 kcal/mol
From COCCCN(C)C
1. C=CCOC.CNC; barrier 65.1 ± 0.6 kcal/mol, ΔE = 21.4 ± 0.6 kcal/mol